Calculated relative energies of isomers, kcal/mol (gas phase, electronic energies; best shapes found; from a machine-learned potential, ±0.6 kcal/mol)

| isomer | energy |
|---|---|
| CC1(F)N=C1N | 0 |
| CC1=NC1(N)F | 5 |
| CC1(F)NC1=N | 10 |

| isomer | energy |
|---|---|
| COC(=O)C(C)(C)S | 0 |
| COC1(O)SC1(C)C | 22 |
| CC(C)(S)C1(O)CO1 | 26 |